Calculated reactions (electronic energies, gas phase; relative to separate molecules; closed-shell steps only)

product, barrier (kcal/mol)

From FC1=CC(F)P1.N=CCC(F)F
FC1=CC(F)P1NCCC(F)F	43.4 ± 0.9  (addition)
C#[NH+].CC(F)F.FC1=CC(F)[P-]1	95.7 ± 0.9

From CCSN1CCC(=O)S1
CC=S.O=C1CCNS1	56.7 ± 0.7
C=C.O=C1CCN(S)S1	60.1 ± 0.8  (loss of ethylene)
CCSN(S)CC=C=O	69.4 ± 0.6
CCSN1CC=C(O)S1	75.8 ± 0.6  ([1,3] hydrogen shift)

From CCCCC(=N)O
CCCCC(N)=O	34.1 ± 0.5  ([1,3] hydrogen shift)
CCCCC#N.O	64.5 ± 0.5  (loss of water)
C=C(N)O.C=CC	67.8 ± 0.5  (loss of propene)
CCCC.N=C=O	84.3 ± 0.5  (loss of isocyanic acid)
CCCC=C=N.O	87.5 ± 0.5  (loss of water)
CCC/C=C(/N)O	88.5 ± 0.5  ([1,3] hydrogen shift)
NC1(O)CCCC1	89.2 ± 0.5
N=C1CCCC1.O	96.3 ± 0.5  (loss of water)
CCCC.N#CO	107.9 ± 0.5

From C#CP(C)C=N.N#COC=O
CP(=C=CC=O)(C=N)N=C=O	29.4 ± 0.8
C#CP(C)/C=N\C(O)OC#N	31.4 ± 0.8  (addition)
CP(C=N)/C(C=O)=C/N=C=O	35.3 ± 0.8
CP(C=N)/C(C#N)=C/OC=O	44.4 ± 0.8
CP(C#CC(=N)OC=O)C=N	67.1 ± 0.9  (addition)

From NC1=C=NCOC1
C=C(N)C#N.C=O	11.5 ± 0.5  (retro-[4+2] cycloaddition)
N=C1C=NCOC1	29.2 ± 0.5  ([1,3] hydrogen shift)
C=NC#CN.C=O	34.9 ± 0.5  (retro-[4+2] cycloaddition)

From CC#CP(F)CN(C)NS
CC#CP(F)C[NH+](C)N[S-]	32.3 ± 0.7  ([1,3] hydrogen shift)
CC1C#P(F)CN(C)NS1	47.0 ± 2.1